Computed reactions and their energies (gas phase, no zero-point energy; products apart; closed-shell steps only; from a machine-learned potential)

reactant: CC[CH:1](c1occ[cH:4]1)[CH2:2][OH:3]
product: CC/[CH:1]=C1/OC=C[CH2:4]1.[CH2:2]=[O:3]
bonds: broken C1–C2, O3–H5; formed C4–H5
reaction energy: 154 ± 2 kJ/mol

reactant: CCC(C[OH:1])[c:2]1occ[cH:3]1
product: CC[C@H]1C[O:1][C@H:3]2C=CO[C@H:2]12
bonds: broken O1–H4; formed O1–C3, C2–H4
reaction energy: 127 ± 2 kJ/mol

reactant: CCC(C[OH:1])[c:2]1occ[cH:3]1
product: CC[C@H]1C[O:1][C@@H:3]2C=CO[C@@H:2]12
bonds: broken O1–H4; formed O1–C3, C2–H4
reaction energy: 131 ± 2 kJ/mol

reactant: CC[CH:1](c1ccco1)[CH2:2][OH:3]
product: CC[CH2:1]c1ccco1.[CH2:2]=[O:3]
bonds: broken C1–C2, O3–H4; formed C1–H4
reaction energy: 82 ± 2 kJ/mol

reactant: CCC(C[OH:1])c1c[cH:2][cH:3]o1
product: CC[C@@H]1C[O:1][C@@H:3]2OC1=C[CH2:2]2
bonds: broken O1–H4; formed O1–C3, C2–H4
reaction energy: 153 ± 2 kJ/mol

reactant: CCC(C[OH:1])c1c[cH:2][cH:3]o1
product: CC[C@H]1C[O:1][C@@H:3]2OC1=C[CH2:2]2
bonds: broken O1–H4; formed O1–C3, C2–H4
reaction energy: 154 ± 2 kJ/mol

* * *

reactant: C=C(SC)N(C)C(=[CH2:1])[NH:2][O:3][CH3:4]
product: C=C(SC)N(C)C([CH3:1])=[NH:2].[O:3]=[CH2:4]
bonds: broken N2–O3, C4–H5; formed C1–H5
reaction energy: -138 ± 3 kJ/mol

reactant: C=C(N(C)[C:2](NOC)=[CH2:1])[S:3][CH3:4]
product: C=C1N(C)[C:2](NOC)([CH2:1][CH3:4])[S:3]1
bonds: broken S3–C4; formed C1–C4, C2–S3
reaction energy: -43 ± 3 kJ/mol

* * *

reactant: O=CC(C#CC(S)=[S:2])=[CH2:1]
product: O=CC1=C=C=C(S)[S:2][CH2:1]1
bonds: formed C1–S2
reaction energy: 115 ± 3 kJ/mol

reactant: S=C(S)[C:3]#[C:2]C(C=[O:4])=[CH2:1]
product: S=C(S)[C:3]1=[C:2]2C(=C[O:4]1)[CH2:1]2
bonds: formed C1–C2, C3–O4
reaction energy: 136 ± 3 kJ/mol

* * *

reactant: CC1=[C:1](C#CS)C[CH2:2][NH:3]1
product: CC([C:1]1(C#CS)C[CH2:2]1)=[NH:3]
bonds: broken C2–N3; formed C1–C2
reaction energy: 75 ± 3 kJ/mol

reactant: CC1=C(C#[C:1]S)CC[NH:2]1
product: CC1=[N:2]CCC1=C=[CH:1]S
bonds: broken N2–H3; formed C1–H3
reaction energy: -20 ± 3 kJ/mol

* * *

reactant: CC1=C([OH:2])C(=[CH2:1])CCN1C
product: CC1=[N+](C)CCC([CH3:1])=C1[O-:2]
bonds: broken O2–H3; formed C1–H3
reaction energy: 58 ± 3 kJ/mol

reactant: C=C1CCN(C)[C:1](C)=C1[OH:2]
product: C=C1CCN(C)[CH:1](C)C1=[O:2]
bonds: broken O2–H3; formed C1–H3
reaction energy: -11 ± 3 kJ/mol

reactant: C=C1CC[N:1](C)C([CH3:2])=C1O
product: C=C1CC[NH+:1](C)C(=[CH2:2])[C-]1O
bonds: broken C2–H3; formed N1–H3
reaction energy: 224 ± 3 kJ/mol

reactant: C=C1[CH2:1][CH2:2][N:3](C)C(C)=[C:4]1O
product: C=C([CH:1]=[CH2:2])[CH:4](O)/C(C)=[N:3]/C
bonds: broken C1–H5, C2–N3; formed C4–H5
reaction energy: 63 ± 3 kJ/mol

* * *

reactant: CCC(C[OH:1])C[c:2]1ccc(C#N)c[cH:3]1
product: CC[C@H]1C[O:1][C@H:3]2C=C(C#N)C=C[C@@H:2]2C1
bonds: broken O1–H4; formed O1–C3, C2–H4
reaction energy: 98 ± 4 kJ/mol

* * *

reactant: CCO[CH:2](C=C=[CH2:1])[Cl:3]
product: CCO/[CH:2]=C/C#[CH:1].[ClH:3]
bonds: broken C1–H4, C2–Cl3; formed Cl3–H4
reaction energy: 66 ± 2 kJ/mol

reactant: C=[C:1]=C[CH:2](Cl)[O:3][CH2:4]C
product: C=[CH:1]/C=[CH:2]/Cl.C[CH:4]=[O:3]
bonds: broken C2–O3, C4–H5; formed C1–H5
reaction energy: -25 ± 2 kJ/mol

reactant: C=C=CC(Cl)[O:1][CH2:2][CH3:3]
product: C=C=CC(Cl)[OH:1].[CH2:2]=[CH2:3]
bonds: broken O1–C2, C3–H4; formed O1–H4
reaction energy: 82 ± 2 kJ/mol

reactant: CC[O:3][CH:2](Cl)C=C=[CH2:1]
product: CC[OH:3].Cl/[CH:2]=C/C#[CH:1]
bonds: broken C1–H4, C2–O3; formed O3–H4
reaction energy: 85 ± 2 kJ/mol

* * *

reactant: O=S(CC(CO)c1ccncc1)([CH3:1])=[O:2]
product: O=S(CC(CO)c1ccncc1)(=[CH2:1])[OH:2]
bonds: broken C1–H3; formed O2–H3
reaction energy: 200 ± 4 kJ/mol

reactant: CS(=O)(=O)C[CH:1](c1ccncc1)[CH2:2][OH:3]
product: CS(=O)(=O)C[CH2:1]c1ccncc1.[CH2:2]=[O:3]
bonds: broken C1–C2, O3–H4; formed C1–H4
reaction energy: 83 ± 4 kJ/mol